Computed reactions and their energies (gas phase, no zero-point energy; reactants and products apart; machine-learned potential, ±0.8 kcal/mol)

Start: C=P.CC(=O)OC(=O)CCCl
→ CC(=O)CPOC(=O)CCCl: ΔE -35 kcal/mol
→ CC(=O)OPCC(=O)CCCl: ΔE -36 kcal/mol
→ CC(=O)O/C(=C/CCl)OCP: ΔE +5 kcal/mol  (addition)
→ C=PC(C)=O.O=C(O)CCCl: ΔE -3 kcal/mol

Start: CC(=O)OC(=O)CS(C)=O.F
→ CC(=O)F.CS(=O)CC(=O)O: ΔE -8 kcal/mol
→ CS(=O)CC(=O)OC(C)(O)F: ΔE -7 kcal/mol  (addition)
→ C.CC(=O)OC(=O)CS(=O)F: ΔE 0 kcal/mol